Calculated reaction energies (gas phase, no zero-point energy; reactants and products apart; machine-learned potential)

C/[N:1]=C(\Br)OC1=[C:2]=C[CH2:3][CH:4]=N1>>C[N+:1]1=C(Br)OC2=N[CH2:4][CH:3]=C[C-:2]21
broken C3–H5; formed N1–C2, C4–H5
energy change -154 ± 4 kJ/mol

C/N=C(\Br)OC1=C=[CH:1]C[CH:2]=N1>>C/N=C(\Br)OC1=N[CH2:2]C[C:1]#C1
broken C1–H3; formed C2–H3
energy change 28 ± 3 kJ/mol

C=[C:1]1[NH:2][C:3](=O)[N:4]1C>>C=[C:1]=[N:4]C.O=[C:3]=[NH:2]
broken C1–N2, C3–N4
energy change 83 ± 2 kJ/mol

C=[C:1]1[NH:2][C:3](=O)[N:4]1C>>C=[C:1]=[NH:2].C[N:4]=[C:3]=O
broken C1–N4, N2–C3
energy change 92 ± 2 kJ/mol

C=C1N[C:1](=O)[N:2]1[CH3:3]>>C=C(N[CH:1]=O)[N:2]=[CH2:3]
broken C1–N2, C3–H4; formed C1–H4
energy change 18 ± 2 kJ/mol

B/C=C/C[NH2:1].FC1([C:3]#[N:2])CN1>>B/C=C/C[NH:1][C:3](C1(F)CN1)=[NH:2]
broken N1–H4; formed N1–C3, H4–N2
energy change -100 ± 3 kJ/mol

NC1N[N:3]=[CH:4]O1.NC[C:1]1=C([OH:2])C1>>NC[C@:1]1([C@@H:4]2O[C@H](N)N[NH:3]2)CC1=[O:2]
broken O2–H5; formed C1–C4, H5–N3
energy change -132 ± 4 kJ/mol

NC1NN=CO1.NCC1=[C:1]([OH:2])[CH2:3]1>>NC1NN=CO1.NCC(=[C:1]=[O:2])[CH3:3]
broken C1–C3, O2–H4; formed C3–H4
energy change -169 ± 4 kJ/mol

CC(F)S[CH:3]=[O:4].FNC[CH:2]=C=[CH2:1]>>C[C@H](F)S[C@@H:3]([CH2:1]C#[C:2]CNF)[OH:4]
broken C2–H5; formed C1–C3, H5–O4
energy change -44 ± 4 kJ/mol

CC(F)S[CH:3]=[O:4].FNC[CH:2]=C=[CH2:1]>>C[C@H](F)S[C@H:3]([C@@H:2](C#[CH:1])CNF)[OH:4]
broken C1–H5; formed C2–C3, H5–O4
energy change -46 ± 4 kJ/mol

NOC(/C(O)=C\[SH:2])=[CH2:1]>>NO/C(=C(\O)C=[S:2])[CH3:1]
broken S2–H3; formed C1–H3
energy change -48 ± 2 kJ/mol

NOC(/C(O)=C\[SH:2])=[CH2:1]>>NO/C(=C(/O)C=[S:2])[CH3:1]
broken S2–H3; formed C1–H3
energy change -48 ± 2 kJ/mol

C=C(ON)/[C:1](O)=[CH:2]\[SH:3]>>C=C(ON)[C:1]1(O)[CH2:2][S:3]1
broken S3–H4; formed C1–S3, C2–H4
energy change -6 ± 2 kJ/mol

NOC(/C(=C\S)[OH:2])=[CH2:1]>>NO/C(=C(\C=[SH+])[O-:2])[CH3:1]
broken O2–H3; formed C1–H3
energy change 80 ± 9 kJ/mol

NOC(/C(O)=[CH:2]\S)=[CH2:1]>>NOC1=C(O)[CH:2](S)[CH2:1]1
formed C1–C2
energy change 13 ± 2 kJ/mol

C=[C:1](/C(O)=[CH:4]\S)[O:2][NH2:3]>>C=[C:1]=C(O)[CH2:4]S.[O:2]=[NH:3]
broken C1–O2, N3–H5; formed C4–H5
energy change 172 ± 2 kJ/mol